Calculated reactions (gas phase, no zero-point energy; relative to separate molecules; products apart, ions in contact; closed-shell steps only; from a machine-learned potential)

reactant: S[C@@]12OC[C@@H]1NC=C2[C@@H:2]([OH:1])[Cl:3]
product: S[C@@]12OC[C@@H]1NC=C2[CH:2]=[O:1].[ClH:3]
bonds: broken O1–H4, C2–Cl3; formed Cl3–H4
barrier: 64 ± 3 kJ/mol
reaction energy: 24 ± 3 kJ/mol

reactant: O[C@@H](Cl)C1=CN[C@H]2C[O:1][C@@:2]12[SH:3]
product: O[C@@H](Cl)C1=CN[C@@H](C[OH:1])[C:2]1=[S:3]
bonds: broken O1–C2, S3–H4; formed O1–H4
barrier: 145 ± 3 kJ/mol
reaction energy: -107 ± 3 kJ/mol

reactant: O[C@H](Cl)C1=CN[C@@H:1]2[CH2:2][O:3][C@:4]12S
product: OC(Cl)c1c[nH][cH:1][c:4]1S.[CH2:2]=[O:3]
bonds: broken C1–C2, O3–C4
barrier: 148 ± 3 kJ/mol
reaction energy: -40 ± 3 kJ/mol

* * *

reactant: C=CN(C)/C(=C/[CH2:2][Br:3])[OH:1]
product: C=CN(C)C(C=[CH2:2])=[O:1].[BrH:3]
bonds: broken O1–H4, C2–Br3; formed Br3–H4
barrier: 20 ± 3 kJ/mol
reaction energy: 9 ± 3 kJ/mol

reactant: CN(C=[CH2:1])/C(=C/CBr)[OH:2]
product: C[N+](=C/[CH3:1])/C(=C/CBr)[O-:2]
bonds: broken O2–H3; formed C1–H3
barrier: 123 ± 3 kJ/mol
reaction energy: 52 ± 3 kJ/mol

reactant: C=C[N:1](C)/C(=C/CBr)[OH:2]
product: C=C[NH+:1](C)/C(=C/CBr)[O-:2]
bonds: broken O2–H3; formed N1–H3
barrier: 173 ± 3 kJ/mol
reaction energy: 94 ± 3 kJ/mol

reactant: C=CN(C)/C([OH:1])=[CH:2]/CBr
product: C=CN(C)C(=[O:1])[CH2:2]CBr
bonds: broken O1–H3; formed C2–H3
barrier: 174 ± 3 kJ/mol
reaction energy: -85 ± 3 kJ/mol

* * *

reactant: Cl/C(=C1\CC1=[NH:2])[CH3:1]
product: ClC(C1=C([NH2:2])C1)=[CH2:1]
bonds: broken C1–H3; formed N2–H3
barrier: 219 ± 2 kJ/mol
reaction energy: 10 ± 2 kJ/mol

reactant: C/C(Cl)=[C:1]1/C[C:2]1=[NH:3]
product: C/C(Cl)=[CH:1]/C[C:2]#[N:3]
bonds: broken C1–C2, N3–H4; formed C1–H4
barrier: 260 ± 2 kJ/mol
reaction energy: -188 ± 2 kJ/mol

* * *

reactant: C[CH:1](C#N)[O:2][NH2:3]
product: C[C:1](C#N)=[O:2].[NH3:3]
bonds: broken C1–H4, O2–N3; formed N3–H4
barrier: 264 ± 2 kJ/mol
reaction energy: -127 ± 2 kJ/mol

reactant: CC(O[NH2:3])[C:1]#[N:2]
product: CC1O[NH:3][C:1]1=[NH:2]
bonds: broken N3–H4; formed C1–N3, N2–H4
barrier: 373 ± 2 kJ/mol
reaction energy: 59 ± 2 kJ/mol

* * *

reactant: CS/C(=N/[O:2][CH3:3])[CH2:1]C
product: CS/C(N=[O:2])=[CH:1]/C.[CH4:3]
bonds: broken C1–H4, O2–C3; formed C3–H4
barrier: 335 ± 9 kJ/mol
reaction energy: 134 ± 2 kJ/mol

reactant: CC/[C:1](=[N:2]\[O:3]C)[S:4]C
product: CC[C:1]#[N+:2][S:4]C.C[O-:3]
bonds: broken C1–S4, N2–O3; formed N2–S4
barrier: 347 ± 3 kJ/mol
reaction energy: 251 ± 2 kJ/mol

* * *

reactant: CSNN=[C:4]=[CH2:3].C[CH:1]=C=C=[CH:2]Cl
product: CSN/N=[C:4]1/[C@@H:1](C)C#C[C@@H:2](Cl)[CH2:3]1
bonds: formed C1–C4, C2–C3
barrier: 135 ± 4 kJ/mol
reaction energy: -106 ± 4 kJ/mol

* * *

reactant: CC[C@@H:1]1[O:2][CH2:3][C@H:4]1CO
product: CC[CH:1]=[O:2].OC[CH:4]=[CH2:3]
bonds: broken C1–C4, O2–C3
barrier: 290 ± 8 kJ/mol
reaction energy: 24 ± 1 kJ/mol

reactant: CC[C@@H]1OC[C@H:1]1[CH2:2][OH:3]
product: CCC1OC[CH2:1]1.[CH2:2]=[O:3]
bonds: broken C1–C2, O3–H4; formed C1–H4
barrier: 394 ± 1 kJ/mol
reaction energy: 82 ± 1 kJ/mol

* * *

reactant: O=[c:1]1c(Cl)c(F)[o:4][cH:3][n:2]1
product: O=[C:1]=C(Cl)C(F)=[O:4].[N:2]#[CH:3]
bonds: broken C1–N2, C3–O4
barrier: 144 ± 3 kJ/mol
reaction energy: 72 ± 3 kJ/mol

reactant: O=[c:1]1[n:2]coc(F)[c:3]1[Cl:4]
product: O=[C:1]([c:3]1c(F)oc[n:2]1)[Cl:4]
bonds: broken C1–N2, C3–Cl4; formed C1–Cl4, N2–C3
barrier: 350 ± 3 kJ/mol
reaction energy: -19 ± 3 kJ/mol

reactant: O=[c:1]1nc[o:2][c:3](F)[c:4]1Cl
product: F[C:3]#[C:4]Cl.O=[C:1]=NC=[O:2]
bonds: broken C1–C4, O2–C3
barrier: 355 ± 3 kJ/mol
reaction energy: 249 ± 3 kJ/mol

* * *

reactant: CC1(N)C=NC(=[C:1]=C[PH2:2])CC1
product: CC1(N)C=N/C(=[CH:1]\C=[PH:2])CC1
bonds: broken P2–H3; formed C1–H3
barrier: 191 ± 3 kJ/mol
reaction energy: -84 ± 3 kJ/mol

reactant: CC1(N)C=NC(=[C:1]=[CH:2][PH2:3])CC1
product: CC1(N)C=N/C(=[C:1]2/[CH2:2][PH:3]2)CC1
bonds: broken P3–H4; formed C1–P3, C2–H4
barrier: 214 ± 3 kJ/mol
reaction energy: -36 ± 3 kJ/mol

reactant: CC1(N)CCC(=[C:2]=CP)N=[CH:1]1
product: C[C@]1(N)CCC2=N[C@@H:1]1/[C:2]2=C/P
bonds: formed C1–C2
barrier: 244 ± 3 kJ/mol
reaction energy: 149 ± 3 kJ/mol

reactant: NC1([CH3:1])CCC(=[C:3]=CP)N=[CH:2]1
product: N[C@@]12CCC(/[CH:3]=C\P)=N[C@@H:2]1[CH2:1]2
bonds: broken C1–H4; formed C1–C2, C3–H4
barrier: 286 ± 9 kJ/mol
reaction energy: -31 ± 3 kJ/mol

reactant: C[C:1]1([NH2:2])C=NC(=C=CP)C[CH2:3]1
product: C[C:1](/C=N\C(=C=CP)C[CH3:3])=[NH:2]
bonds: broken C1–C3, N2–H4; formed C3–H4
barrier: 435 ± 3 kJ/mol
reaction energy: 72 ± 3 kJ/mol

* * *

reactant: CCC(C)(C)/[C:2](=N/C=[CH:1]/C)[SH:3]
product: CCC(C)(C)[C@@H:2]1N=C[C@H:1](C)[S:3]1
bonds: broken S3–H4; formed C1–S3, C2–H4
barrier: 236 ± 9 kJ/mol
reaction energy: -66 ± 3 kJ/mol

* * *

reactant: O=[C:1]=C(F)[O:2][CH2:3][CH2:4]F
product: F[CH:4]=[CH2:3].O=[CH:1]C(F)=[O:2]
bonds: broken O2–C3, C4–H5; formed C1–H5
barrier: 140 ± 3 kJ/mol
reaction energy: -93 ± 2 kJ/mol

reactant: O=[C:1]=[C:2](F)OC[CH2:3]F
product: O=[CH:1][C@:2]1(F)OC[C@H:3]1F
bonds: broken C3–H4; formed C1–H4, C2–C3
barrier: 207 ± 9 kJ/mol
reaction energy: -91 ± 2 kJ/mol

reactant: O=C=C(F)O[CH2:1][CH2:2][F:3]
product: O=C=C(F)O[CH:1]=[CH2:2].[FH:3]
bonds: broken C1–H4, C2–F3; formed F3–H4
barrier: 281 ± 2 kJ/mol
reaction energy: 45 ± 2 kJ/mol

* * *

reactant: N[C@@H]1OCS[C@:1]2([SH:2])C[N:3]12
product: NC1OCS[C:1](=[S:2])C[NH:3]1
bonds: broken C1–N3, S2–H4; formed N3–H4
barrier: 127 ± 3 kJ/mol
reaction energy: -86 ± 3 kJ/mol

reactant: N[C@@H]1OCS[C@@:1]2(S)N1[CH2:2]2
product: NC1OCS[C:1](S)=[N+]1[CH2-:2]
bonds: broken C1–C2
barrier: 159 ± 3 kJ/mol
reaction energy: 84 ± 3 kJ/mol

reactant: N[C@@H]1OC[S:1][C@:2]2([SH:3])CN12
product: NC(OC[SH:1])N1C[C:2]1=[S:3]
bonds: broken S1–C2, S3–H4; formed S1–H4
barrier: 183 ± 3 kJ/mol
reaction energy: 45 ± 3 kJ/mol

reactant: N[C@@H]1OC[S:1][C@:2]2(S)[CH2:3][N:4]12
product: NC1OC[S:1][CH2:3][C:2](S)=[N:4]1
bonds: broken S1–C2, C3–N4; formed S1–C3
barrier: 241 ± 9 kJ/mol
reaction energy: -77 ± 3 kJ/mol

reactant: S[C@@]12C[N:3]1[C@H:2]([NH2:1])OCS2
product: SC1(SCO[CH:2]=[NH:1])C[NH:3]1
bonds: broken N1–H4, C2–N3; formed N3–H4
barrier: 278 ± 3 kJ/mol
reaction energy: 23 ± 3 kJ/mol